Calculated start, saddle point and product (gas phase, no zero-point energy; machine-learned potential, ±0.5 kcal/mol)

OCC(Br)CCl → Br.OC/C=C\Cl (loss of hydrogen bromide)

Reactant (Å):
O -0.088 2.131 -0.698
C 0.467 0.864 -0.433
C -0.580 -0.139 0.010
Br -1.338 0.440 1.716
C -0.082 -1.562 0.106
Cl 1.312 -1.748 1.198
H -0.469 2.461 0.121
H 1.266 0.914 0.307
H 0.892 0.514 -1.375
H -1.423 -0.114 -0.679
H -0.861 -2.224 0.468
H 0.244 -1.891 -0.879

Transition state (Å), 54.8 kcal/mol above it:
O -0.072 2.130 -0.316
C 0.613 0.920 -0.312
C -0.259 -0.244 -0.562
Br -1.809 0.241 1.723
C -0.011 -1.552 -0.129
Cl 1.539 -1.969 0.537
H -0.726 2.063 0.399
H 1.202 0.747 0.593
H 1.321 0.929 -1.153
H -1.185 -0.068 -1.096
H -0.754 -1.177 0.788
H -0.519 -2.375 -0.613

Product (Å), at 18.4 kcal/mol:
O -0.234 1.981 -0.326
C 0.643 0.878 -0.464
C -0.091 -0.358 -0.883
Br -1.636 0.298 2.507
C 0.108 -1.597 -0.441
Cl 1.294 -2.014 0.747
H -0.750 1.852 0.474
H 1.211 0.697 0.451
H 1.352 1.157 -1.243
H -0.866 -0.221 -1.628
H -1.237 -0.581 1.464
H -0.453 -2.447 -0.796

Changing bonds at start, saddle and product (Å; atoms numbered as listed): C3-Br4 1.95, 2.80, 3.78; C5-H11 1.08, 1.24, 2.54; Br4-H11 2.98, 2.00, 1.42


CC/C=C(\Br)SC → CC/C(Br)=C/SC

Reactant (Å):
C 0.463 2.746 -0.499
C 0.815 1.570 0.412
C -0.229 0.504 0.346
C -0.149 -0.677 -0.273
Br 1.470 -1.227 -1.125
S -1.532 -1.726 -0.481
C -0.905 -3.265 0.216
H -0.505 3.170 -0.234
H 1.211 3.533 -0.418
H 0.416 2.424 -1.538
H 1.784 1.160 0.134
H 0.892 1.920 1.442
H -1.188 0.719 0.807
H -0.016 -3.585 -0.319
H -1.693 -4.002 0.080
H -0.691 -3.149 1.275

Transition state (Å), 75.4 kcal/mol above it:
C 0.679 2.652 -0.549
C 0.966 1.439 0.333
C -0.035 0.382 0.147
C -0.957 -0.404 -0.122
Br 1.803 -1.494 -1.103
S -2.014 -1.661 -0.443
C -1.084 -3.018 0.328
H -0.277 3.110 -0.303
H 1.461 3.392 -0.399
H 0.673 2.359 -1.596
H 1.898 0.946 0.052
H 1.013 1.700 1.390
H -1.194 0.537 0.739
H -0.054 -2.956 -0.027
H -1.573 -3.920 -0.034
H -1.160 -2.952 1.408

Product (Å), at 1.0 kcal/mol:
C 0.934 2.499 -0.857
C 0.992 1.337 0.129
C 0.195 0.151 -0.320
C -0.922 -0.272 0.279
Br 0.891 -0.737 -1.839
S -1.932 -1.619 -0.227
C -1.145 -2.940 0.725
H -0.094 2.831 -0.995
H 1.520 3.338 -0.485
H 1.331 2.209 -1.827
H 2.029 1.029 0.278
H 0.600 1.649 1.098
H -1.243 0.283 1.154
H -0.118 -3.077 0.399
H -1.716 -3.845 0.524
H -1.181 -2.722 1.789

Changing bonds at start, saddle and product (Å; atoms numbered as listed): C3-H13 1.09, 1.31, 2.06; C4-Br5 1.91, 3.13, 2.83; C3-Br5 2.84, 2.91, 1.89; C4-H13 2.05, 1.30, 1.08


CC#C[C@@](C)(Cl)[C@H]1CN1 → [CH2-]/[NH+]=C/C(C)(Cl)C#CC (ring opening)

Reactant (Å):
C 1.855 -0.755 2.935
C 1.316 -0.556 1.594
C 0.874 -0.410 0.482
C 0.296 -0.224 -0.845
C 0.727 1.091 -1.473
Cl 0.910 -1.566 -1.914
C -1.205 -0.411 -0.771
C -2.137 0.714 -0.554
N -1.990 0.104 -1.887
H 1.144 -0.422 3.688
H 2.780 -0.196 3.069
H 2.065 -1.809 3.106
H 0.242 1.211 -2.438
H 0.453 1.916 -0.818
H 1.806 1.092 -1.596
H -1.488 -1.368 -0.351
H -1.760 1.723 -0.487
H -3.033 0.514 0.014
H -2.761 -0.521 -2.080

Transition state (Å), 45.8 kcal/mol above it:
C 2.126 -0.999 2.898
C 1.501 -0.737 1.606
C 0.984 -0.523 0.538
C 0.314 -0.206 -0.713
C 0.788 1.117 -1.296
Cl 0.774 -1.506 -1.960
C -1.166 -0.291 -0.561
C -2.798 0.906 -0.986
N -1.986 0.010 -1.621
H 1.470 -0.686 3.709
H 3.065 -0.458 2.990
H 2.330 -2.061 3.016
H 0.263 1.311 -2.229
H 0.567 1.913 -0.586
H 1.859 1.086 -1.479
H -1.580 -0.766 0.314
H -2.360 1.840 -0.675
H -3.863 0.742 -0.872
H -2.192 -0.565 -2.420

Product (Å), at 21.7 kcal/mol:
C 2.560 -0.886 2.719
C 1.709 -0.665 1.555
C 1.005 -0.501 0.590
C 0.168 -0.263 -0.575
C 0.814 0.736 -1.528
Cl 0.200 -1.915 -1.562
C -1.200 0.044 -0.167
C -3.378 0.744 -0.991
N -2.061 0.573 -1.049
H 2.035 -0.628 3.637
H 3.461 -0.278 2.658
H 2.857 -1.931 2.778
H 0.259 0.815 -2.463
H 0.866 1.711 -1.046
H 1.816 0.401 -1.778
H -1.617 -0.404 0.720
H -3.910 0.405 -0.120
H -3.853 1.269 -1.799
H -1.632 0.901 -1.904

Changing bonds at start, saddle and product (Å; atoms numbered as listed): C7-C8 1.48, 2.07, 2.43